Easiest reactions found, calculated (gas phase, no zero-point energy; reactants and products apart; machine-learned potential)

Reactions of CCNC(=O)C(CC)NBN

| product | reaction energy (kJ/mol) | barrier (kJ/mol) | kind |
|---|---|---|---|
| CCN[C@@H]1OB(N)N[C@@H]1CC | -71 ± 3 | 206 ± 3 |  |
| CCCNBN.CCN=C=O | +87 ± 3 | 364 ± 3 |  |


Reactions of C=C(F)POC(N)F

| product | reaction energy (kJ/mol) | barrier (kJ/mol) | kind |
|---|---|---|---|
| C=C(F)PF.NC=O | -17 ± 2 | 123 ± 3 |  |
| C=C(F)PN.O=CF | +38 ± 2 | 148 ± 2 |  |
| C=C(F)POC=N.F | +47 ± 2 | 171 ± 2 | loss of hydrogen fluoride |
| C=C(F)PO.N=CF | +68 ± 2 | 206 ± 2 |  |
| C/C(F)=P/OC(N)F | -18 ± 2 | 212 ± 2 | [1,3] hydrogen shift |
| CC(F)=P.NC(=O)F | -7 ± 2 | 219 ± 2 |  |
| C=C=POC(N)F.F | +72 ± 2 | 279 ± 2 | loss of hydrogen fluoride |


Reactions of N=CC1(O)N=N1.OC=C1CC1

| product | reaction energy (kJ/mol) | barrier (kJ/mol) | kind |
|---|---|---|---|
| NC(C1(C=O)CC1)C1(O)N=N1 | -176 ± 3 | 80 ± 3 | addition |
| NC(OC=C1CC1)C1(O)N=N1 | -60 ± 3 | 154 ± 3 | addition |
| N=CC1(OC2(CO)CC2)N=N1 | -76 ± 3 | 222 ± 3 | addition |
| N=CC1=NN1C(O)C1(O)CC1 | -39 ± 3 | 248 ± 3 |  |


Reactions of C#C[C@@H]1N[C@H](Cl)CS1

| product | reaction energy (kJ/mol) | barrier (kJ/mol) | kind |
|---|---|---|---|
| C#CC1N=CCS1.Cl | +48 ± 2 | 108 ± 2 | loss of hydrogen chloride |
| C=C=CNC(Cl)C=S | +50 ± 2 | 240 ± 2 |  |
| ClC1CSC=C=CN1 | +26 ± 2 | 252 ± 9 | [1,3] shift of a group |


Reactions of CC#COC1(C)C=C(C)OC1

| product | reaction energy (kJ/mol) | barrier (kJ/mol) | kind |
|---|---|---|---|
| CC(=C=O)C1(C)C=C(C)CO1 | -131 ± 2 | 63 ± 2 | [3,3] sigmatropic shift |
| C=C1C=C(C)OC1.CC=C=O | -49 ± 2 | 112 ± 2 |  |
| CC#CO.Cc1coc(C)c1 | +13 ± 2 | 136 ± 2 |  |
| C=C=CC(C)(CO)OC#CC | +135 ± 2 | 359 ± 2 |  |


Reactions of CC[C@@](OC)([SiH2]C)[C@H](C)OC

| product | reaction energy (kJ/mol) | barrier (kJ/mol) | kind |
|---|---|---|---|
| C/C=C(\CC)OC.CO[SiH2]C | -70 ± 3 | 199 ± 3 |  |
| CC[SiH2][C@@](CC)(OC)[C@H](C)O | -27 ± 3 | 439 ± 9 |  |


Reactions of C#C[C@@]1(C)C[C@H]1C

| product | reaction energy (kJ/mol) | barrier (kJ/mol) | kind |
|---|---|---|---|
| C=C=C(C)CC=C | -19 ± 1 | 170 ± 1 |  |


Reactions of SC(Br)C1=COC1

| product | reaction energy (kJ/mol) | barrier (kJ/mol) | kind |
|---|---|---|---|
| C=C(C=O)C(S)Br | -112 ± 2 | 118 ± 2 | ring opening |
| Br[SH+]/C=C1/[CH-]OC1 | +87 ± 2 | 130 ± 2 | [1,2] shift of a group |
| BrC1SC12COC2 | -18 ± 2 | 247 ± 2 |  |
| C#CC(S)Br.C=O | +95 ± 2 | 277 ± 2 | retro-[2+2] cycloaddition |
| S[C@@H](Br)[C@@H]1C=[O+][CH-]1 | +198 ± 9 | 282 ± 2 | [1,2] hydrogen shift |